Loss of methane: 6 computed examples (gas phase, electronic energies; products apart; closed-shell steps only; ±0.7 kcal/mol)

barrier, reaction energy in kcal/mol
CC[C@H](OC)[Si@](C)(S)CC | C.CCC(OC)[Si](=S)CC | 51.0 | 23.6
CN/C(C)=N/C(C)C | C.CN=C=NC(C)C | 94.2 | 20.5
C[C@H]1CCC=N[C@@H]1[C@H](C)O | C.C[C@H]1CCC=N[C@@H]1C=O | 91.2 | 13.6
CN(NO)C(C)(N)S | C.CN(NO)C(N)=S | 72.0 | -7.3
CC(=O)C(=O)CB(O)O | C.O=C1CB(O)OC1=O | 84.5 | 10.9
CC(=O)NCC(=O)C(=O)COC(C)=O | C.CC(=O)OCC(=O)C(=O)CN=C=O | 89.3 | 21.6